Computed reactions and their energies (gas phase, no zero-point energy; reactants and products apart; closed-shell steps only; machine-learned potential)

# N/C(=N/O)C(N)(O)O
- N/C(O)=C(/N)N=O.O: ΔE 27.7 ± 0.6 kcal/mol

---

# NC(=O)OC(Cl)CBr
- N=C(O)OC(Cl)CBr: ΔE 20.4 ± 0.6 kcal/mol
- N=C=O.OC(Cl)CBr: ΔE 20.4 ± 0.6 kcal/mol
- Cl/C=C\Br.NC(=O)O: ΔE 18.7 ± 0.6 kcal/mol
- Br.C=C(Cl)OC(N)=O: ΔE 24.6 ± 0.6 kcal/mol
- N[C@]1(O)O[C@H](Cl)[C@H]1Br: ΔE 29.2 ± 0.6 kcal/mol

---

# CC1=NOC1=O.FC1(Br)C=CC1
- C[C@H]1C(=O)ON1[C@@H]1C=C[C@@]1(F)Br: ΔE -19.1 ± 0.8 kcal/mol
- C=C1C(=O)ON1[C@H]1CC[C@]1(F)Br: ΔE -21.3 ± 0.8 kcal/mol
- CC1=NO[C@H]1O[C@H]1C=C[C@]1(F)Br: ΔE 5.4 ± 0.8 kcal/mol
- CC1=C2O[C@H]3C[C@](F)(Br)[C@H]3N1O2: ΔE 56.8 ± 0.8 kcal/mol

---

# CCCC(C)COCC
- C=C.CCCC(C)CO: ΔE 19.8 ± 0.4 kcal/mol
- C=C.CCOCC(C)C: ΔE 25.0 ± 0.4 kcal/mol

---

# O=C1CN=CNC1O
- N=CNCC(=O)C=O: ΔE 9.1 ± 0.6 kcal/mol
- O.O=C1C=NC=NC1: ΔE 18.6 ± 0.6 kcal/mol
- N/C=N\CC(=O)C=O: ΔE 12.4 ± 0.6 kcal/mol
- O[C@H]1N2C=NC[C@]12O: ΔE 25.1 ± 0.6 kcal/mol
- O=CC/N=C\N=C\O: ΔE 14.5 ± 0.6 kcal/mol

---

# CNN1CC12CS2
- C=C=S.C=NNC: ΔE 0.1 ± 0.5 kcal/mol
- CNN1C/C1=C/S: ΔE 4.6 ± 0.5 kcal/mol
- CNN1CC1C=S: ΔE -7.4 ± 0.5 kcal/mol
- CNSCC1=NC1: ΔE -16.4 ± 0.5 kcal/mol